Substituent effects on [R]C[Si](C)(C)Cl with water, computed (electronic energies, gas phase; reactants and products apart; lowest routes found; from a machine-learned potential, ±2 kJ/mol)

R = silyl: C[Si](C)(Cl)C[SiH3].O → C[SiH3].C[Si](C)(O)Cl

| R | barrier (kJ/mol) | reaction energy (kJ/mol) |
|---|---|---|
| ethynyl | 175 | -102 |
| silyl | 181 | -96 |
| 2-thienyl | 185 | -101 |
| methyl | 193 | -110 |
| fluoro | 196 | -122 |
| chloro | 197 | -106 |
| 2-furyl | 211 | -103 |
| difluoromethyl | 211 | -109 |
| isopropyl | 215 | -112 |